Isomers, calculated energies in kcal/mol (gas phase, electronic energies; best shapes found; machine-learned potential, ±0.6 kcal/mol)

C[C@H]1C[C@H]1/C=C/C(=O)N=[N+]=[N-] < C=CC/C=C\CC(=O)N=[N+]=[N-] < C=CC/C=C\Cc1nnno1 < C=CC[C@H]1[C@H]2CC(=O)N=NN12
0, 1, 14, 26

C/C=C1\CC=NN1 < C[C@H]1N=N[C@H]2C[C@@H]12 < C[C@H]1[C@H]2CC=NN12 < C/C=C\C=C/N=N < C/C=C\CC=[N+]=[N-] < C/C=C\C=C\N=N
0, 12, 17, 19, 21, 22

OC1CCOO1 < O=CCCOO < C=CC(O)OO < O/C=C\COO
0, 10, 14, 16

CC1=C(CN)B(CO)OC1 < CB1COC(CN)=CCO1 < CB(CO)OCC#CCN < CB(CO)OC/C=C1\CN1 < CB(CO)OC1=C(CN)C1 < CB(CO)OC=C=[C-]C[NH3+]
0, 14, 41, 46, 58, 96

CC(P)C(=O)CCO < C/C(P)=C(/O)CCO < CC(P)/C(O)=C/CO < C[C@H]1P[C@]1(O)CCO < C[C@H](P)[C@]1(O)CCO1
0, 9, 10, 12, 16

C#CC[C@H]1O[C@@H]1CO < C#CC/C=C/COO < C=C1CC1/C=C\OO < OOC/C=C/C1C=C1
0, 50, 53, 68